Lowest calculated barriers found (gas phase, electronic energies; products apart; machine-learned potential)

product, barrier, reaction energy (kcal/mol)

**S/C=C\Br**
BrC1CS1	55 ± 2	+1 ± 1
S[C]CBr	61 ± 1	+41 ± 1  ([1,2] hydrogen shift)
Br.C=C=S	71 ± 1	+19 ± 1  (loss of hydrogen bromide)
C=C(S)Br	96 ± 1	+3 ± 1